Easiest reactions found, calculated (electronic energies, gas phase; ±0.8 kcal/mol)

reaction, barrier, reaction energy (kcal/mol)
CC(=N\C1CO1)/C(F)=C(/C)O>>CC(=O)/C(F)=C(/C)NC1CO1,3.5,-6.2
CC(=N\C1CO1)/C(F)=C(/C)O>>C/C(O)=C(\F)C(C)/N=C\C=O,43.2,-5.0